Lowest calculated barriers found (gas phase, electronic energies; reactants and products apart; closed-shell steps only; ±0.8 kcal/mol)

reactant: CN[C@](C)(C(C)C)[C@@H](C)F
product: C[NH2+]C(C)([C-](C)F)C(C)C
barrier: 67.6 kcal/mol
reaction energy: 66.8 kcal/mol

reactant: CN[C@](C)(C(C)C)[C@@H](C)F
product: C/N=C(\C)C(C)F.CCC
barrier: 99.1 kcal/mol
reaction energy: 12.1 kcal/mol


reactant: CC/C(F)=C/S.OCC1=C(PS)OO1
product: CC[C@H](F)[C@@H](S)[C@@]1(CO)OO/C1=P\S
barrier: 28.0 kcal/mol
reaction energy: -31.3 kcal/mol

reactant: CC/C(F)=C/S.OCC1=C(PS)OO1
product: CC[C@](F)(CS)[C@]1(PS)OO/C1=C\O
barrier: 42.2 kcal/mol
reaction energy: -23.0 kcal/mol


reactant: CPCC1CO1.S[C@]12O[C@H]1CS2
product: CPCC([O-])C[S+]1CC2OC21S
barrier: 53.3 kcal/mol
reaction energy: 24.6 kcal/mol

reactant: CPCC1CO1.S[C@]12O[C@H]1CS2
product: CPCC1CO[SH+][C-]2SCC2O1
barrier: 54.3 kcal/mol
reaction energy: -2.6 kcal/mol